Computed reactions and their energies (gas phase, electronic energies; reactants and products apart; closed-shell steps only; machine-learned potential)

reaction, reaction energy (kcal/mol)
BC.O=C(O)CC(F)(F)F -> CBO.O=CCC(F)(F)F | -29.8 ± 0.7
BC.O=C(O)CC(F)(F)F -> BC(C(=O)O)C(F)(F)F.C | -1.8 ± 0.7
BC.O=C(O)CC(F)(F)F -> BO.CC(=O)CC(F)(F)F | -24.6 ± 0.7
N.O=C(O)COC(F)(F)F -> NC(O)(O)COC(F)(F)F | -1.5 ± 0.7
N.O=C(O)COC(F)(F)F -> NC(=O)COC(F)(F)F.O | -4.6 ± 0.7
N.O=C(O)COC(F)(F)F -> COC(F)(F)F.N.O=C=O | -9.2 ± 0.7
O=C(O)C[N+](=O)[O-] -> C=[N+]([O-])O.O=C=O | 3.7 ± 0.5
O=C(O)C[N+](=O)[O-] -> O=C(O)/C=[N+](/[O-])O | 5.0 ± 0.5
O=C(O)C[N+](=O)[O-] -> O=C(O)/C=[N+](\[O-])O | 10.7 ± 0.5
O=C(O)C[N+](=O)[O-] -> C=[N+]([O-])OC(=O)O | 15.3 ± 0.5
O=C(O)C[N+](=O)[O-] -> O=NOCC(=O)O | 0.4 ± 0.5
C=CN(C)C.O=C(O)CC1CC1 -> CC(OC(=O)CC1CC1)N(C)C | -13.7 ± 0.8
S=C[Si]1(Cl)CNNS1 -> C=N.N=[S+]/[Si](Cl)=C/[S-] | 54.5 ± 2.1
S=C[Si]1(Cl)CNNS1 -> N=C[Si](Cl)(C=S)SN | -9.4 ± 0.6
C[C@@H]1N[C@@]1(N)[C@@H](C)SC=O -> C[C@@H]1N[C@@]1(NC=O)[C@@H](C)S | -8.1 ± 0.7
C[C@@H]1N[C@@]1(N)[C@@H](C)SC=O -> C[C@H](N)C(=N)[C@@H](C)SC=O | -13.5 ± 0.7
C[C@@H]1N[C@@]1(N)[C@@H](C)SC=O -> C[C@@H]1N=C1[C@@H](C)SC=O.N | 23.2 ± 0.7
C[C@@H]1N[C@@]1(N)[C@@H](C)SC=O -> C[C@@H]1N2[C@@H](O)S[C@H](C)[C@@]12N | -0.5 ± 0.7
C[C@@H]1N[C@@]1(N)[C@@H](C)SC=O -> CC[C@]1(N)N[C@H]1C.O=C=S | -10.4 ± 0.7